Calculated relative energies of isomers, kcal/mol (electronic energies, gas phase; best shapes found; ±0.5 kcal/mol)

| isomer | energy |
|---|---|
| CC/C=C/CC(=O)c1ccco1 | 0 |
| O=C(CC1CCC1)c1ccco1 | 5 |
| O=CC=C=CC(=O)CC1CCC1 | 37 |

---

| isomer | energy |
|---|---|
| CS(=O)(=O)C/C=C/CC#N | 0 |
| CS(=O)(O)=C/C=C/CC#N | 42 |
| CS(=O)([O-])=C/C=C/CC#[NH+] | 69 |

---

| isomer | energy |
|---|---|
| CN1COC(C)(O)C1 | 0 |
| CC(=O)CN(C)CO | 5 |
| C/C(O)=C/N(C)CO | 11 |
| CN1C[C@](C)(O)[C@@H]1O | 12 |

---

| isomer | energy |
|---|---|
| CC(=O)C(=O)O | 0 |
| C=C(O)C(=O)O | 6 |
| CC1(O)OC1=O | 30 |

---

| isomer | energy |
|---|---|
| C=C(NC#N)C(=O)Cl | 0 |
| C/C(=N/C#N)C(=O)Cl | 1 |
| CC(=C=O)N=C=NCl | 49 |

---

| isomer | energy |
|---|---|
| CC1CCC(=O)O1 | 0 |
| O=C1CCCCO1 | 6 |
| C=CCCC(=O)O | 11 |
| OC1(O)CC=CC1 | 19 |
| OC1(O)C=CCC1 | 19 |
| CC1CC=C(O)O1 | 25 |
| C=CCC=C(O)O | 36 |
| O[C@]12CC[C@H](C1)O2 | 37 |
| C=CCOC(=C)O | 46 |
| O[C@]12CC[C@H]1CO2 | 50 |